[3,3] sigmatropic shift: 6 computed examples (electronic energies, gas phase; closed-shell steps only; from a machine-learned potential)

reaction energy, barrier in kcal/mol
O=C(CNO)SC(F)N=S>>ONCC(=S)OS/N=C/F  1 ± 2  19 ± 2
C[C@H]1C=C[C@@H]1OC(Cl)=C=S>>C[C@@H]1C=C[C@H]1C(=S)C(=O)Cl  -37 ± 1  23 ± 1
C/C=C(\C)SC(C)C=O>>C/C=C/OC(C)C(C)=S  11 ± 1  38 ± 1
C=NC(C)C/C=C/C>>C=CC(C)C/N=C/C  -1 ± 1  42 ± 1
C=C(F)OC(=C=O)/C=N\O>>O=C=C=CN(O)CC(=O)F  -18 ± 1  43 ± 1
CC1(C)N=CCC(=O)C1(C)Cl>>CC(C)=NC1C/C(=C(/C)Cl)O1  34 ± 1  63 ± 1